Lowest calculated barriers found (gas phase, no zero-point energy; reactants and products apart; closed-shell steps only)

{
  "reactant": "C#CC(=C)Cl.CC#CNNC",
  "reactions_kcal_mol": [
    {
      "product": "C=C(Cl)/C=C/C(C)=C=NNC",
      "barrier": 22,
      "reaction_energy": -61,
      "error": 1,
      "type": "addition"
    }
  ]
}

{
  "reactant": "C=C[C@@H](Cl)C(=S)[C@@H](N)O",
  "reactions_kcal_mol": [
    {
      "product": "C=CC(Cl)C(=S)C=O.N",
      "barrier": 39,
      "reaction_energy": 13,
      "error": 1,
      "type": "loss of ammonia"
    },
    {
      "product": "C=CC(Cl)[C]S.NC=O",
      "barrier": 52,
      "reaction_energy": 46,
      "error": 1
    },
    {
      "product": "N/C(O)=C1/SCCC1Cl",
      "barrier": 54,
      "reaction_energy": -27,
      "error": 1
    },
    {
      "product": "C=CC(Cl)C(=S)C=N.O",
      "barrier": 57,
      "reaction_energy": 13,
      "error": 1,
      "type": "loss of water"
    },
    {
      "product": "C[C@H]1O[C@H](N)C(=S)[C@@H]1Cl",
      "barrier": 61,
      "reaction_energy": -12,
      "error": 1
    }
  ]
}

{
  "reactant": "C/C(O)=C(\\C)N(S)NCN",
  "reactions_kcal_mol": [
    {
      "product": "C/C(O)=C(\\C)N([S-])[NH2+]CN",
      "barrier": 31,
      "reaction_energy": 19,
      "error": 1,
      "type": "[1,3] hydrogen shift"
    },
    {
      "product": "CC(=O)/C(C)=N\\S.NCN",
      "barrier": 44,
      "reaction_energy": -14,
      "error": 2
    },
    {
      "product": "C/C(O)=C(\\C)N(N)S.C=N",
      "barrier": 64,
      "reaction_energy": 22,
      "error": 1
    }
  ]
}

{
  "reactant": "CSC[C@@H]1N[C@@H](N)O[C@@]1(C)N",
  "reactions_kcal_mol": [
    {
      "product": "CSC[C@H](/N=C/N)[C@](C)(N)O",
      "barrier": 52,
      "reaction_energy": 2,
      "error": 1
    },
    {
      "product": "CSC[C@H](N[C@@H](N)O)C(C)=N",
      "barrier": 55,
      "reaction_energy": 8,
      "error": 1
    },
    {
      "product": "CSC[C@@H]1N=CO[C@@]1(C)N.N",
      "barrier": 56,
      "reaction_energy": 7,
      "error": 1,
      "type": "loss of ammonia"
    },
    {
      "product": "CSC[C@H](N)[C@](C)(N)OC=N",
      "barrier": 58,
      "reaction_energy": 7,
      "error": 1
    },
    {
      "product": "CSC[C@H](NC=N)[C@](C)(N)O",
      "barrier": 58,
      "reaction_energy": -1,
      "error": 1
    },
    {
      "product": "C=C1O[C@H](N)N[C@H]1CSC.N",
      "barrier": 76,
      "reaction_energy": 20,
      "error": 1,
      "type": "loss of ammonia"
    }
  ]
}

{
  "reactant": "CC(C)OC(=S)S",
  "reactions_kcal_mol": [
    {
      "product": "CC(C)O.S=C=S",
      "barrier": 39,
      "reaction_energy": -1,
      "error": 1
    },
    {
      "product": "C=CC.O=C(S)S",
      "barrier": 41,
      "reaction_energy": 16,
      "error": 1,
      "type": "loss of propene"
    },
    {
      "product": "CC(C)SC(=O)S",
      "barrier": 45,
      "reaction_energy": -11,
      "error": 1,
      "type": "[1,3] shift of a group"
    },
    {
      "product": "CC1CC(S)(S)O1",
      "barrier": 90,
      "reaction_energy": 19,
      "error": 1
    }
  ]
}

{
  "reactant": "COCN([C@H](C)Cl)[C@@H](F)NN",
  "reactions_kcal_mol": [
    {
      "product": "COCN(/C=N/N)C(C)Cl.F",
      "barrier": 32,
      "reaction_energy": 6,
      "error": 1,
      "type": "loss of hydrogen fluoride"
    },
    {
      "product": "COCN([C]NN)C(C)Cl.F",
      "barrier": 71,
      "reaction_energy": 34,
      "error": 1,
      "type": "loss of hydrogen fluoride"
    },
    {
      "product": "C=O.C[C@H](Cl)N(C)[C@@H](F)NN",
      "barrier": 76,
      "reaction_energy": 12,
      "error": 1,
      "type": "loss of formaldehyde"
    },
    {
      "product": "C.C/C(Cl)=N\\C(F)NN.C=O",
      "barrier": 101,
      "reaction_energy": 24,
      "error": 1
    }
  ]
}

{
  "reactant": "C=C(F)/C=N/C.OC1=C(F)N(Cl)S1",
  "reactions_kcal_mol": [
    {
      "product": "C/N=C/[C@@](C)(F)[C@]1(F)C(=O)SN1Cl",
      "barrier": 16,
      "reaction_energy": -49,
      "error": 1,
      "type": "addition"
    }
  ]
}

{
  "reactant": "CC[SiH2]/C=C/C(C)=N\\C",
  "reactions_kcal_mol": [
    {
      "product": "C=N/C(C)=C\\C[SiH2]CC",
      "barrier": 38,
      "reaction_energy": 2,
      "error": 1,
      "type": "[1,5] hydrogen shift"
    }
  ]
}

{
  "reactant": "CCC(C)(C)C1=C(CN)C1",
  "reactions_kcal_mol": [
    {
      "product": "C=N.CCC(C)(C)C1=CC1",
      "barrier": 83,
      "reaction_energy": 25,
      "error": 1
    },
    {
      "product": "CC1(C)CCC/C1=C/CN",
      "barrier": 117,
      "reaction_energy": -41,
      "error": 2
    }
  ]
}

{
  "reactant": "O=CC#C[C@@H]1C(P)=N[C@@H]1Cl",
  "reactions_kcal_mol": [
    {
      "product": "O=CC#C/C=C(P)\\N=C\\Cl",
      "barrier": 29,
      "reaction_energy": -10,
      "error": 1,
      "type": "ring opening"
    },
    {
      "product": "O=CC=C=CC(Cl)N=C=P",
      "barrier": 38,
      "reaction_energy": -11,
      "error": 1
    },
    {
      "product": "N#CP.O=CC#C/C=C\\Cl",
      "barrier": 52,
      "reaction_energy": -6,
      "error": 2,
      "type": "retro-[2+2] cycloaddition"
    }
  ]
}

{
  "reactant": "BCC(O)(CC)C(C)(C)C",
  "reactions_kcal_mol": [
    {
      "product": "BCCC(C)(O)C(C)(C)C",
      "barrier": 48,
      "reaction_energy": 1,
      "error": 1
    },
    {
      "product": "B[C@@H](C)[C@@](C)(O)C(C)(C)C",
      "barrier": 77,
      "reaction_energy": 1,
      "error": 1
    },
    {
      "product": "B/C=C(/O)CC.CC(C)C",
      "barrier": 82,
      "reaction_energy": 7,
      "error": 1
    },
    {
      "product": "BCC(=O)C(C)(C)C.CC",
      "barrier": 85,
      "reaction_energy": 6,
      "error": 1,
      "type": "loss of ethane"
    },
    {
      "product": "BCC(=O)CC.CC(C)C",
      "barrier": 85,
      "reaction_energy": 7,
      "error": 1
    }
  ]
}

{
  "reactant": "COC(N)(Cl)CN(C)C",
  "reactions_kcal_mol": [
    {
      "product": "COC(=N)CN(C)C.Cl",
      "barrier": 17,
      "reaction_energy": 6,
      "error": 1,
      "type": "loss of hydrogen chloride"
    },
    {
      "product": "CO/C(N)=C/N(C)C.Cl",
      "barrier": 20,
      "reaction_energy": 18,
      "error": 1,
      "type": "loss of hydrogen chloride"
    },
    {
      "product": "CN(C)CC(=N)Cl.CO",
      "barrier": 63,
      "reaction_energy": 17,
      "error": 1,
      "type": "loss of methanol"
    },
    {
      "product": "CNC(=O)CN(C)C.Cl",
      "barrier": 69,
      "reaction_energy": -11,
      "error": 1,
      "type": "loss of hydrogen chloride"
    },
    {
      "product": "CO/C(N)=C\\N(C)C.Cl",
      "barrier": 79,
      "reaction_energy": 24,
      "error": 1,
      "type": "loss of hydrogen chloride"
    }
  ]
}